Calculated reactions, lowest barriers found (electronic energies, gas phase; products apart; closed-shell steps only)

O=C(CC1CC1)O/N=C/C1CO1
* N#CC1CO1.O=C(O)CC1CC1, Ea = 39.5 ± 0.8 kcal/mol, ΔE -30.4 ± 0.8 kcal/mol
* CC(=O)/C=N/OC(=O)CC1CC1, Ea = 64.9 ± 2.2 kcal/mol, ΔE -28.6 ± 0.8 kcal/mol
* O=C(CC1CC1)ON=C=CCO, Ea = 71.2 ± 0.8 kcal/mol, ΔE 3.9 ± 0.8 kcal/mol
* O/N=C/C1CO1.O=C=CC1CC1, Ea = 76.4 ± 0.9 kcal/mol, ΔE 33.9 ± 0.8 kcal/mol


O=C(CC(F)(F)F)O/N=C/C1CCC1
* N#CC1CCC1.O=C(O)CC(F)(F)F, Ea = 34.3 ± 1.0 kcal/mol, ΔE -35.4 ± 1.0 kcal/mol


C=NOC(=O)Cc1ccco1
* C#N.O=C(O)Cc1ccco1, Ea = 35.1 ± 0.8 kcal/mol, ΔE -33.0 ± 0.8 kcal/mol  (loss of hydrogen cyanide)
* O=C1C[C@]23C=C[C@H](O2)N(C3)O1, Ea = 70.9 ± 0.8 kcal/mol, ΔE 64.0 ± 0.8 kcal/mol
* N=COC(=O)Cc1ccco1, Ea = 80.1 ± 0.8 kcal/mol, ΔE -36.2 ± 0.8 kcal/mol


CC(=O)CCC(=O)O/N=C/c1ccccc1
* CC(=O)CCC(=O)O.N#Cc1ccccc1, Ea = 39.0 ± 1.1 kcal/mol, ΔE -32.9 ± 1.1 kcal/mol


C=NOC(=O)Cc1ccc(F)cc1
* C#N.O=C(O)Cc1ccc(F)cc1, Ea = 34.4 ± 0.9 kcal/mol, ΔE -32.9 ± 0.9 kcal/mol  (loss of hydrogen cyanide)


C=NOC(=O)CC(F)F
* C#N.O=C(O)CC(F)F, Ea = 36.9 ± 0.6 kcal/mol, ΔE -32.8 ± 0.6 kcal/mol  (loss of hydrogen cyanide)
* C=NOC(=O)/C=C/F.F, Ea = 64.8 ± 0.6 kcal/mol, ΔE 19.8 ± 0.6 kcal/mol  (loss of hydrogen fluoride)
* C=NO/C(O)=C\C(F)F, Ea = 70.9 ± 0.6 kcal/mol, ΔE 20.1 ± 0.6 kcal/mol  ([1,3] hydrogen shift)
* FC(F)CC1OC=NO1, Ea = 77.2 ± 0.6 kcal/mol, ΔE 5.3 ± 0.6 kcal/mol
* O=C1CC(F)N(CF)O1, Ea = 79.1 ± 0.7 kcal/mol, ΔE -3.2 ± 0.6 kcal/mol
* CN=O.O=C=CC(F)F, Ea = 79.9 ± 0.6 kcal/mol, ΔE 47.3 ± 0.6 kcal/mol


O=C(Cc1ccc(Cl)cc1)O/N=C\Br
* O=C(/C=C1/C=CC(Cl)=CC1)O/N=C\Br, Ea = 92.0 ± 1.0 kcal/mol, ΔE 25.8 ± 1.0 kcal/mol  (hydrogen shift)


CSCC(=O)O/N=C/C(C)=O
* CC(=O)C#N.CSCC(=O)O, Ea = 35.0 ± 0.8 kcal/mol, ΔE -28.5 ± 0.8 kcal/mol
* CS/C=C(\O)O/N=C/C(C)=O, Ea = 72.5 ± 0.8 kcal/mol, ΔE 17.6 ± 0.8 kcal/mol  ([1,3] hydrogen shift)
* C=C(O)/C=N/OC(=O)CSC, Ea = 72.7 ± 0.8 kcal/mol, ΔE 6.2 ± 0.8 kcal/mol  ([1,3] hydrogen shift)